Calculated start, saddle point and product (gas phase, no zero-point energy; ±3 kJ/mol)

CCON(OC)OCNN → C=[NH+][NH-].CCO.CON=O

Start (Å)
C 2.56 -0.90 0.71
C 1.44 0.09 0.52
O 0.22 -0.62 0.75
N -0.86 0.28 0.57
O -1.72 0.02 1.65
C -1.18 0.67 2.80
O -1.61 -0.23 -0.49
C -1.57 0.65 -1.63
N -1.09 -0.01 -2.79
N 0.24 -0.47 -2.57
H 2.47 -1.72 -0.01
H 3.52 -0.41 0.55
H 2.55 -1.32 1.71
H 1.52 0.91 1.24
H 1.44 0.50 -0.49
H -0.23 0.21 3.09
H -1.03 1.73 2.61
H -1.91 0.53 3.58
H -2.59 0.98 -1.82
H -0.92 1.49 -1.38
H -1.72 -0.78 -3.01
H 0.64 -0.69 -3.47
H 0.24 -1.31 -2.00

Saddle point (Å), 114 kJ/mol above the start
C 2.54 -0.26 0.89
C 1.33 0.42 0.28
O 0.27 -0.48 0.11
N -1.34 0.45 0.64
O -1.75 -0.34 1.70
C -0.83 -0.18 2.77
O -2.17 0.24 -0.28
C -1.43 0.87 -1.97
N -1.12 -0.17 -2.69
N 0.13 -0.81 -2.54
H 2.88 -1.07 0.25
H 3.36 0.45 1.02
H 2.30 -0.68 1.87
H 1.00 1.25 0.93
H 1.62 0.88 -0.68
H 0.08 -0.73 2.55
H -0.61 0.87 2.93
H -1.33 -0.59 3.65
H -2.36 1.36 -2.21
H -0.63 1.41 -1.49
H -1.84 -0.65 -3.20
H 0.03 -1.74 -2.92
H 0.27 -0.88 -1.50

Product (Å), -41 kJ/mol from the start
C 3.23 -0.41 0.39
C 1.90 0.32 0.42
O 0.83 -0.56 0.67
N -2.66 2.08 0.62
O -2.62 0.80 1.19
C -1.75 0.80 2.33
O -3.31 2.09 -0.36
C -1.37 -0.17 -1.79
N -0.75 -1.20 -2.31
N 0.34 -1.78 -1.85
H 3.22 -1.16 -0.40
H 4.05 0.28 0.19
H 3.41 -0.90 1.34
H 1.89 1.06 1.22
H 1.75 0.86 -0.52
H -0.82 0.31 2.06
H -1.57 1.82 2.66
H -2.25 0.24 3.12
H -2.26 0.17 -2.27
H -0.98 0.24 -0.87
H -1.18 -1.59 -3.14
H 0.55 -2.55 -2.47
H 0.75 -1.14 -0.12

Bond lengths, start to saddle to product (Å; atoms in order): O3-N4 1.42, 1.93, 4.37; O7-C8 1.44, 1.94, 3.31; N10-H23 1.02, 1.05, 1.89; O3-H23 2.83, 1.65, 0.98